Computed reactions, easiest found (gas phase, no zero-point energy; reactants and products apart; closed-shell steps only)

{"reactant": "CC/C(Br)=C(/F)Br", "reactions_kcal_mol": [{"product": "Br.CC=C=C(F)Br", "reaction_energy": 33.5, "barrier": 75.5, "error": 0.5, "type": "loss of hydrogen bromide"}, {"product": "FC(Br)C1(Br)CC1", "reaction_energy": 3.9, "barrier": 83.1, "error": 2.1}]}


{"reactant": "CC1=C(O)C(C)C=CC1", "reactions_kcal_mol": [{"product": "C[C@H]1C=CC[C@H](C)C1=O", "reaction_energy": -8.1, "barrier": 64.5, "error": 0.4, "type": "[1,3] hydrogen shift"}, {"product": "C.Cc1ccccc1O", "reaction_energy": -13.8, "barrier": 71.2, "error": 0.4, "type": "loss of methane"}, {"product": "C=C1CC[C@H]2[C@H](C)[C@@]12O", "reaction_energy": 15.9, "barrier": 81.4, "error": 0.4}, {"product": "C[C@H]1C[C@H]2C[C@@]2(C)C1=O", "reaction_energy": -0.9, "barrier": 89.4, "error": 0.4}, {"product": "CC/C=C\\CC(C)=C=O", "reaction_energy": 20.2, "barrier": 92.1, "error": 0.4}]}


{"reactant": "C[C@H](CO)[C@@](C)(O)NS", "reactions_kcal_mol": [{"product": "CC(=O)C(C)CO.NS", "reaction_energy": 9.9, "barrier": 48.0, "error": 0.6}, {"product": "C=C(NS)C(C)CO.O", "reaction_energy": 16.2, "barrier": 57.7, "error": 0.6, "type": "loss of water"}, {"product": "C/C(=N\\S)C(C)CO.O", "reaction_energy": 6.8, "barrier": 59.5, "error": 0.6, "type": "loss of water"}, {"product": "CC1(C)OC1(C)NS.O", "reaction_energy": 19.4, "barrier": 82.4, "error": 0.6, "type": "loss of water"}, {"product": "C.CC(CO)/C(O)=N/S", "reaction_energy": 7.5, "barrier": 92.0, "error": 0.6, "type": "loss of methane"}, {"product": "C.CC(CO)/C(O)=N\\S", "reaction_energy": 7.6, "barrier": 96.1, "error": 0.6, "type": "loss of methane"}]}


{"reactant": "CCC1=C2C=[PH]21.CP(C)CC=N", "reactions_kcal_mol": [{"product": "CCC1=C2C=P21C(N)CP(C)C", "reaction_energy": -24.5, "barrier": 33.0, "error": 0.8, "type": "addition"}]}